Calculated reactions, lowest barriers found (gas phase, electronic energies; products apart; ±3 kJ/mol)

# CN(O)C(=S)C([SiH3])(S)Cl

| product | barrier (kJ/mol) | reaction energy (kJ/mol) |
|---|---|---|
| C[NH+](O)C1([S-])SC1([SiH3])Cl | 116 | +79 |
| CN(O)C(=S)C([SiH3])=S.Cl | 131 | +40 |
| CN(O[SiH3])C(=S)C(S)Cl | 268 | -67 |
| C=NC(=S)C([SiH3])(S)Cl.O | 293 | -53 |